Loss of ethanol, calculated barrier and reaction energy (gas phase, no zero-point energy; products apart; closed-shell steps only; from a machine-learned potential, ±0.6 kcal/mol)

barrier, reaction energy in kcal/mol
C=CCC1(OCC)CN1>>C=CCC1=NC1.CCO  62.5  24.2
CCOC(F)(Cl)CN>>CCO.N/C=C(/F)Cl  89.7  29.8
C=CCC1(OCC)CN1>>C=CCC1=CN1.CCO  83.0  58.0
CCOC(N)(Cl)C(C)C>>CC(C)=C(N)Cl.CCO  70.0  23.6
C=C=C=NC(N)(O)OCC>>C=C=C=NC(=N)O.CCO  54.1  12.3
C=C=C=NC(N)(O)OCC>>C=C=C=NC(N)=O.CCO  36.2  -2.0